Lowest calculated barriers found (gas phase, electronic energies; relative to the pair in contact; products in contact; machine-learned potential, ±1 kcal/mol)

C=[N+]([O-])[O-].COC(=O)/C=C\C(=O)OC
1. COC(=O)C(/C=C(\[O-])OC)C[N+](=O)[O-]; barrier 7.1 kcal/mol, ΔE -14.9 kcal/mol  (addition)
2. C=[N+]([O-])OC(/C=C(\[O-])OC)C(=O)OC; barrier 13.6 kcal/mol, ΔE 9.1 kcal/mol  (addition)
3. COC(=O)/C=C\C([O-])(C[N+](=O)[O-])OC; barrier 14.1 kcal/mol, ΔE 2.5 kcal/mol  (addition)
4. CC[N+](=O)[O-].COC(=O)/C=C\C(=O)[O-]; barrier 60.9 kcal/mol, ΔE -30.0 kcal/mol  (substitution at carbon)